Computed reactions, easiest found (electronic energies, gas phase; products apart; machine-learned potential, ±0.4 kcal/mol)

ClC1CPCO1

| product | reaction energy (kcal/mol) | barrier (kcal/mol) | kind |
|---|---|---|---|
| C1=CPCO1.Cl | 18.0 | 38.6 | loss of hydrogen chloride |
| C=PCC(O)Cl | 10.4 | 64.4 |  |
| O=CCPCCl | 3.1 | 66.9 |  |
| ClCC1OCP1 | 22.6 | 71.1 |  |
| OCP/C=C/Cl | 16.1 | 81.0 |  |
| OCP/C=C\Cl | 17.6 | 86.2 |  |